Easiest reactions found, calculated (electronic energies, gas phase; relative to separate molecules; products apart, ions in contact)

reaction, reaction energy, barrier (kcal/mol)
CC1=CCC1(O)C(C)(C)N >> C=C/C(C)=C(/O)C(C)(C)N  -7.5 ± 0.7  35.5 ± 0.7
CC1=CCC1(O)C(C)(C)N >> C=C/C(C)=C(\O)C(C)(C)N  -6.9 ± 0.7  43.6 ± 0.7
CC1=CCC1(O)C(C)(C)N >> C/C=C(/C)C(=O)C(C)(C)N  -14.4 ± 0.7  72.7 ± 0.7
CC1=CCC1(O)C(C)(C)N >> C=CC(C)C(=O)C(C)(C)N  -14.2 ± 0.7  80.5 ± 0.7
CC1=CCC1(O)C(C)(C)N >> CC1=CC=C1C(C)(C)N.O  49.8 ± 0.7  84.0 ± 0.7
CC1=CCC1(O)C(C)(C)N >> CC(C)N.CC1=CCC1=O  11.6 ± 0.7  92.0 ± 0.7
CCOC(C)(F)OC(C)=N >> C=C(F)OCC.CC(N)=O  12.5 ± 0.7  45.4 ± 0.7
CCOC(C)(F)OC(C)=N >> C=C(F)OCC.CC(=N)O  23.1 ± 0.7  58.6 ± 0.7
CCOC(C)(F)OC(C)=N >> CC(=O)F.CCOC(C)=N  -0.4 ± 0.7  73.2 ± 0.7
CCOC(C)(F)OC(C)=N >> CC(=O)F.CC=N.CC=O  21.0 ± 0.7  75.7 ± 0.7
CCOC(C)(F)OC(C)=N >> C=C(F)OC(C)=N.CCO  33.1 ± 0.7  82.1 ± 0.7
CCOC(C)(F)OC(C)=N >> C.CCOC(C)(F)OC#N  25.0 ± 0.7  105.8 ± 0.7
C=C=C1CC=CP2CC12C >> C=C=C=C(C)C/P=C\C=C  29.1 ± 0.7  52.4 ± 0.7
C=C=C1CC=CP2CC12C >> C=CC1=C(C)CP=CC=C1  -19.2 ± 0.7  58.0 ± 0.7
C=C=C1CC=CP2CC12C >> C#C[C@]12C[C@H]1CP1C[C@]12C  13.8 ± 0.7  69.8 ± 0.7
C=C(PC)/C(C)=N\N >> CP/C(C)=C(\C)N=N  3.4 ± 0.6  48.4 ± 0.6
C=C(PC)/C(C)=N\N >> C=C([P-]C)C(C)N=[NH2+]  36.9 ± 2.1  54.2 ± 2.1
C#CCC(C)C[SiH3] >> C=C1CC(C)C[SiH2]1  -34.0 ± 0.5  52.1 ± 0.5
C#CCC(C)C[SiH3] >> CC1CC=C[SiH2]C1  -39.9 ± 0.5  55.2 ± 0.5
C#CCC(C)C[SiH3] >> C/C=C\[SiH3].C=C=C  24.2 ± 0.5  56.9 ± 0.5
C#CCC(C)C[SiH3] >> C=C=C.C=CC[SiH3]  24.5 ± 0.5  62.1 ± 0.5
C#CCC(C)C[SiH3] >> C=C=C[SiH3].C=CC  20.4 ± 0.5  67.8 ± 0.5
CC[C@]1(C)C[C@@H]1S >> CCC(C)CC=S  -5.8 ± 0.5  54.7 ± 0.5
CC[C@]1(C)C[C@@H]1S >> CCC(C)(C)C=S  -7.8 ± 0.5  57.5 ± 0.5
CC[C@]1(C)C[C@@H]1S >> C=C(CC)CCS  -4.7 ± 0.5  68.6 ± 0.5
CC[C@]1(C)C[C@@H]1S >> C=C(CC)C(C)S  -6.1 ± 0.5  77.7 ± 2.1
CC[C@]1(C)C[C@@H]1S >> C/C=C(/C)CCS  -6.9 ± 0.5  87.5 ± 0.5
C=CCN=N.CSNCBr >> C/[S+]=N/CBr.C=CC[N-]N  33.0 ± 2.1  38.6 ± 2.1
COC1(CS)CC=NS1 >> CO[C@]12CS[C@H](C1)NS2  0.8 ± 0.7  48.4 ± 0.6
COC1(CS)CC=NS1 >> CO.SCc1ccns1  -1.3 ± 0.6  57.5 ± 0.6
COC1(CS)CC=NS1 >> CO/C(=C\S)C/C=N\S  24.0 ± 0.6  63.6 ± 0.7
COC1(CS)CC=NS1 >> CC(CC(=O)CS)N=S  16.6 ± 2.1  82.4 ± 0.6